c1ccc(CC2CO2)cc1 with 6 partners: lowest calculated barriers found (electronic energies, gas phase; relative to separate molecules; ±0.9 kcal/mol)

barrier and reaction energy in kcal/mol
formonitrile oxide → C1=C[C@@H]2C=NO[C@@H]2C(C[C@@H]2CO2)=C1   20.6   -12.1
hydrogen bromide → BrC1(CC2CO2)C=CCC=C1   36.5   13.2
furan → C1=C[C@@H]2[C@H]3C=C[C@](C[C@H]4CO4)(C=C3)[C@@H]2O1   41.9   15.5
nitrone → CN(O)C[C@@H](c1ccccc1)[C@H]1CO1   42.4   -19.8
dimethylborane → CB(C)C1(CC2CO2)C=CCC=C1   43.5   3.9
phosphine → c1ccc(CC2C[PH3]O2)cc1   52.8   -14.4